[1,4] hydrogen shift, calculated (gas phase, electronic energies; closed-shell steps only)

reaction energy, barrier in kcal/mol
- CC(=S)NCC=S → C/C(S)=[NH+]/C=C\[S-]: 17.3 ± 0.5, 26.6 ± 0.5
- C=C=C(NN)C(=O)O → C=C/C(=[NH+]\N)C(=O)[O-]: -3.2 ± 0.6, 30.8 ± 0.6
- C=CNC(N=C)C(C)=O → C=NC(/[NH+]=C\C)=C(\C)[O-]: 11.3 ± 0.6, 40.7 ± 0.6
- O=C([SiH3])C[SiH3] → [OH+]=C([SiH3])C[SiH2-]: 35.0 ± 0.4, 52.5 ± 0.4
- O=CC[SiH3] → [OH+]=CC[SiH2-]: 40.4 ± 0.3, 56.0 ± 0.3
- CS/N=C(\C)C(C)O → C=C([N-][SH+]C)C(C)O: 46.1 ± 0.6, 56.6 ± 0.6
- C/C=C/C=[N+]=[N-] → CC=C=CN=N: 20.6 ± 0.4, 57.7 ± 0.5
- CC(C)(C)C/C=C/C=[N+]=[N-] → CC(C)(C)CC=C=CN=N: 20.4 ± 0.7, 57.9 ± 0.8
- C=CC/C=C/C=[N+]=[N-] → C=CCC=C=CN=N: 21.1 ± 0.6, 58.2 ± 0.6
- [N-]=[N+]=C/C=C/CS → N=NC=C=CCS: 22.9 ± 0.5, 61.1 ± 0.6
- CSC/C=C/P(C)(C)=O → C=[S+]CCC=P(C)(C)[O-]: 61.3 ± 2.1, 63.6 ± 2.1
- CS(=O)/C=C/COC(F)(F)F → C=S(=O)=CCCOC(F)(F)F: 43.5 ± 0.8, 72.3 ± 0.8